Ring opening, calculated barrier (gas phase, electronic energies; ±2 kJ/mol)

barrier in kJ/mol
O=C1NC=C1N1CC1>>N=CC(=C=O)N1CC1  68
CCOCC1=CCC1O>>C=C/C(=C/O)COCC  105
CCC1C(F)=CN1C>>CC/C=C(F)/C=N/C  118
CC1(C)C=CC=CS1>>CC(C)=C/C=C\C=S  126
O=C(F)C1(Cl)CN1>>C=[NH+]/C(Cl)=C(\[O-])F  155
CC1=NC([SiH3])CC=N1>>C=C/N=C(C)\N=C\[SiH3]  165